Partners for CCC1CO1: lowest calculated barriers found (gas phase, no zero-point energy; reactants and products apart; closed-shell steps only; machine-learned potential)

| partner | products | barrier (eV) | reaction energy (eV) |
|---|---|---|---|
| dimethylborane | CB(C)[C@@H](C)[C@H]1CO1.[H][H] | 1.37 ± 0.02 | +0.18 ± 0.02 |
| trimethylphosphine | CCC1CP(C)(C)(C)O1 | 2.00 ± 0.03 | -1.06 ± 0.03 |
| 1,3-butadiene | C/C=C\C[C@@H](C)[C@@H]1CO1 | 2.16 ± 0.09 | -0.97 ± 0.02 |
| hydroxyborane | CCC1CO[BH2-][OH+]1 | 1.12 ± 0.02 | -0.96 ± 0.02 |
| performic acid | CCC(O)COOC=O | 2.15 ± 0.02 | -1.27 ± 0.02 |